Computed reactions and their energies (gas phase, electronic energies; from a machine-learned potential, ±2 kJ/mol)

Start: C=C(C=N)N(C)C
  CN(C)C1=CNC1   energy change 87 kJ/mol
  CN(C)C1(C)C=N1   energy change 101 kJ/mol
  C=[N+](C)[C-](C)C=N   energy change 80 kJ/mol